Computed reactant, transition state and product (electronic energies, gas phase; from a machine-learned potential, ±0.5 kcal/mol)

CC(C)(O)C(F)=S → CC(=O)C(C)(F)S

14
reactant, positions in Å
C 0.25 0.71 -1.20
C 0.08 0.16 0.22
C -1.37 -0.20 0.50
O 0.46 1.14 1.16
C 0.95 -1.07 0.34
F 0.50 -2.05 -0.44
S 2.29 -1.24 1.22
H 1.28 0.99 -1.37
H -0.06 -0.02 -1.94
H -0.37 1.60 -1.29
H -1.77 -0.88 -0.25
H -1.46 -0.66 1.49
H -1.95 0.72 0.50
H 1.36 0.93 1.46

14
transition state, 41.6 kcal/mol above the reactant
C 0.61 0.31 -1.25
C -0.08 0.12 0.64
C -1.56 0.17 0.57
O 0.50 1.02 1.38
C 0.74 -0.92 0.13
F 0.04 -1.97 -0.38
S 2.34 -1.11 0.65
H 1.31 1.11 -1.04
H 1.02 -0.43 -1.92
H -0.36 0.65 -1.60
H -1.94 -0.52 -0.18
H -1.95 -0.11 1.55
H -1.89 1.18 0.35
H 1.43 0.68 1.51

14
product, -2.7 kcal/mol relative to the reactant
C 0.63 0.17 -1.42
C -0.20 0.19 0.99
C -1.64 0.41 0.60
O 0.23 0.52 2.07
C 0.69 -0.51 -0.07
F 0.09 -1.77 -0.21
S 2.39 -0.68 0.46
H 0.96 1.20 -1.34
H 1.28 -0.35 -2.12
H -0.39 0.14 -1.81
H -2.04 -0.46 0.08
H -2.22 0.63 1.48
H -1.69 1.26 -0.09
H 2.12 -0.56 1.77

Bond lengths, start to saddle to product (Å; atoms in order): C1–C2 1.53, 2.02, 2.55; O4–H14 0.97, 1.00, 2.20; C1–C5 2.46, 1.85, 1.51; S7–H14 2.38, 2.18, 1.34